Calculated reactions, lowest barriers found (gas phase, no zero-point energy; reactants and products apart; closed-shell steps only; from a machine-learned potential)

# C/C=C\C=S.C=CSCBr

| product | barrier (kJ/mol) | reaction energy (kJ/mol) |
|---|---|---|
| C[C@H]1C=CSC[C@@H]1SCBr | 71 ± 3 | -179 ± 3 |
| C=C[C@H](C=S)[C@H](C)SCBr | 132 ± 3 | -80 ± 3 |
| C=CC(C=S)CCSCBr | 154 ± 3 | -81 ± 3 |

# BSC[C@H](C)[C@@](C)(CC)OC

| product | barrier (kJ/mol) | reaction energy (kJ/mol) |
|---|---|---|
| CC[C@]1(C)[C@@H](C)CS[BH2-][O+]1C | 31 ± 3 | -11 ± 3 |

# N=NC(=O)CO

| product | barrier (kJ/mol) | reaction energy (kJ/mol) |
|---|---|---|
| N#N.O[C]CO | 119 ± 2 | 4 ± 2 |
| C=O.NN=C=O | 190 ± 2 | 45 ± 2 |
| N/N=C(/O)C=O | 252 ± 2 | -41 ± 2 |
| N=N/C(O)=C\O | 322 ± 2 | 2 ± 2 |

# CC(=O)C#CNN

| product | barrier (kJ/mol) | reaction energy (kJ/mol) |
|---|---|---|
| CC(O)=C=C=NN | 190 ± 2 | 17 ± 2 |
| CC(O)=C=[C-][NH+]=N | 220 ± 2 | 144 ± 2 |
| CC(O)=C=C1NN1 | 249 ± 2 | 97 ± 2 |
| CC(=O)/C=[C-]/[NH+]=N | 255 ± 2 | 67 ± 2 |
| CC([O-])=C=CN=[NH2+] | 274 ± 2 | 114 ± 9 |
| C=C(O)C#CNN | 279 ± 2 | 52 ± 2 |

# SP1C[C@H](CCl)[C@@H]1Br

| product | barrier (kJ/mol) | reaction energy (kJ/mol) |
|---|---|---|
| S=PCC(CCl)CBr | 240 ± 2 | -12 ± 2 |
| SP1CC(Br)(CCl)C1 | 262 ± 2 | -6 ± 2 |
| C=C1CP(S)C1Br.Cl | 266 ± 2 | 78 ± 2 |

# C1SCN2CC12.C=NSN

| product | barrier (kJ/mol) | reaction energy (kJ/mol) |
|---|---|---|
| C=[N+](CC1CN1C[S-])SN | 300 ± 3 | 154 ± 3 |

# BC1=C(S)OCC(=O)C1

| product | barrier (kJ/mol) | reaction energy (kJ/mol) |
|---|---|---|
| BC(=C=S)CC(=O)CO | 164 ± 3 | 37 ± 3 |
| BC1CC(=O)COC1=S | 177 ± 3 | 13 ± 3 |
| BC1=C(S)OC[C@H]2O[C@@H]12 | 280 ± 3 | 89 ± 3 |

# CCCC1=CNO1.CP(C)#CC=O

| product | barrier (kJ/mol) | reaction energy (kJ/mol) |
|---|---|---|
| CCCC(=O)/C=[NH+]/C(=C\[O-])P(C)C | 12 ± 4 | -500 ± 4 |
| CP(C)/C(=C/O)CCCC1=CNO1 | 95 ± 4 | -242 ± 4 |

# N[C@H]1NCC[C@H](O)[SiH2]1

| product | barrier (kJ/mol) | reaction energy (kJ/mol) |
|---|---|---|
| [NH3+][C@H]1NCC[C@H](O)[SiH-]1 | 251 ± 2 | 198 ± 2 |
| N=C[SiH2]C(O)CCN | 266 ± 2 | 33 ± 2 |
| N.OC1CCN=C[SiH2]1 | 268 ± 3 | 46 ± 2 |
| N[C@H]1[NH2+]C[CH-][C@H](O)[SiH2]1 | 287 ± 2 | 236 ± 2 |

# C#CC(F)(/C=C/C)SNO

| product | barrier (kJ/mol) | reaction energy (kJ/mol) |
|---|---|---|
| C=C[C@H]1C(=C)[C@@]1(F)SNO | 225 ± 3 | 18 ± 3 |
| C=C1ONSC1(F)/C=C/C | 264 ± 3 | -112 ± 3 |
| C#C[C@]1(F)C[C@H](C)ONS1 | 265 ± 3 | -67 ± 3 |
| C#CC(F)(S)/C=C/C.N=O | 267 ± 9 | 100 ± 3 |
| C#C[C@]1(F)SNO[C@H]1CC | 272 ± 3 | -36 ± 3 |

# ClC1=C(Br)[C@H]2C[C@@H]1C=CN2

| product | barrier (kJ/mol) | reaction energy (kJ/mol) |
|---|---|---|
| N=C[C@H]1[C@H]2CC=C(Br)[C@@]12Cl | 160 ± 3 | 74 ± 3 |
| Cl[C@@]12[C@@H](Br)[C@H]3C[C@@H]1[C@@H]2C=N3 | 255 ± 3 | -18 ± 3 |
| Cl/C(=C\Br)C1C=CN=CC1 | 402 ± 3 | 47 ± 3 |
| CC1C=CN=CC(Br)=C1Cl | 435 ± 3 | 37 ± 3 |

# COC(C)(S)C(N)=S

| product | barrier (kJ/mol) | reaction energy (kJ/mol) |
|---|---|---|
| CO[C@]1(C)S[C@@]1(N)S | 111 ± 2 | 57 ± 2 |
| CC(=S)C(N)=S.CO | 148 ± 2 | 53 ± 2 |
| COC1(C)SC1=N.S | 173 ± 2 | 150 ± 2 |
| COC(C)(S)C(=N)S | 174 ± 2 | 50 ± 2 |
| C=C(S)C(N)=S.CO | 301 ± 2 | 76 ± 2 |